Computed reactions, easiest found (gas phase, electronic energies; products apart; closed-shell steps only)

{
  "reactant": "N#Cc1ccc([C@H]2CC[C@@H]([SiH3])C2=O)cc1",
  "reactions_kj_mol": [
    {
      "product": "N#Cc1ccc(C2CCC([SiH3])=C2O)cc1",
      "reaction_energy": 30,
      "barrier": 285,
      "error": 4,
      "type": "[1,3] hydrogen shift"
    }
  ]
}

{
  "reactant": "C/C(N)=C(/O)C(C)CO",
  "reactions_kj_mol": [
    {
      "product": "C/C=C(\\O)C(C)N.C=O",
      "reaction_energy": 92,
      "barrier": 162,
      "error": 3,
      "type": "loss of formaldehyde"
    },
    {
      "product": "C[C@H]1CO[C@@](C)(N)[C@@H]1O",
      "reaction_energy": -39,
      "barrier": 252,
      "error": 3
    },
    {
      "product": "CC(=N)[C@H](O)[C@H](C)CO",
      "reaction_energy": 2,
      "barrier": 271,
      "error": 3
    },
    {
      "product": "C=C(C)/C(O)=C(\\C)N.O",
      "reaction_energy": 47,
      "barrier": 304,
      "error": 3,
      "type": "loss of water"
    },
    {
      "product": "C/C(N)=C1/OC1(C)C.O",
      "reaction_energy": 125,
      "barrier": 319,
      "error": 4,
      "type": "loss of water"
    },
    {
      "product": "C=O.CC/C(O)=C(\\C)N",
      "reaction_energy": 86,
      "barrier": 388,
      "error": 3,
      "type": "loss of formaldehyde"
    }
  ]
}

{
  "reactant": "C[C@H]1CC[C@H](O)OC1=O",
  "reactions_kj_mol": [
    {
      "product": "CC(CCC=O)C(=O)O",
      "reaction_energy": 7,
      "barrier": 148,
      "error": 2
    },
    {
      "product": "CCC(C)C(=O)OC=O",
      "reaction_energy": 8,
      "barrier": 384,
      "error": 2
    }
  ]
}

{
  "reactant": "COC1=C=C(Br)COC1",
  "reactions_kj_mol": [
    {
      "product": "C=C(C#CBr)OC.C=O",
      "reaction_energy": 70,
      "barrier": 177,
      "error": 3,
      "type": "retro-[4+2] cycloaddition"
    },
    {
      "product": "C=C(Br)C#COC.C=O",
      "reaction_energy": 84,
      "barrier": 192,
      "error": 3,
      "type": "retro-[4+2] cycloaddition"
    }
  ]
}

{
  "reactant": "CSC1=C(C)NCP1",
  "reactions_kj_mol": [
    {
      "product": "CSC1=C(C)[NH2+]C[P-]1",
      "reaction_energy": 147,
      "barrier": 209,
      "error": 2,
      "type": "hydrogen shift"
    },
    {
      "product": "CS[C@H]1P2CN[C@]12C",
      "reaction_energy": 88,
      "barrier": 213,
      "error": 2
    },
    {
      "product": "C=[NH+]/C(C)=C(\\[PH-])SC",
      "reaction_energy": 153,
      "barrier": 244,
      "error": 9,
      "type": "ring opening"
    },
    {
      "product": "C=[PH]=C(SC)C(C)=N",
      "reaction_energy": 165,
      "barrier": 245,
      "error": 2,
      "type": "ring opening"
    },
    {
      "product": "CS[C@]12PCN1[C@@H]2C",
      "reaction_energy": 147,
      "barrier": 314,
      "error": 9
    },
    {
      "product": "C/N=C(/C)C(=P)SC",
      "reaction_energy": 73,
      "barrier": 380,
      "error": 3
    }
  ]
}

{
  "reactant": "C[C@]1(NO)NC[C@H](F)[Si@]1(C)N",
  "reactions_kj_mol": [
    {
      "product": "CC(=N)NC[C@H](F)[Si@](C)(N)O",
      "reaction_energy": -322,
      "barrier": 123,
      "error": 3
    },
    {
      "product": "CC1=NC[C@H](F)[Si@]1(C)N.NO",
      "reaction_energy": 58,
      "barrier": 254,
      "error": 3
    },
    {
      "product": "C[C@]1(NO)[NH2+]C[C-](F)[Si@]1(C)N",
      "reaction_energy": 228,
      "barrier": 302,
      "error": 3,
      "type": "hydrogen shift"
    },
    {
      "product": "C=C(NO)[Si@@](C)(N)[C@@H](F)CN",
      "reaction_energy": 37,
      "barrier": 305,
      "error": 3
    },
    {
      "product": "C[C@H](NO)NC[C@H](F)[Si](C)=N",
      "reaction_energy": 180,
      "barrier": 351,
      "error": 3
    }
  ]
}